[3,3] sigmatropic shift, calculated barrier and reaction energy (gas phase, electronic energies; machine-learned potential)

barrier, reaction energy in kcal/mol
- C#CC/C=C/OCC(=C)CN → C#CCC(C=O)CC(=C)CN: 33.0 ± 0.8, -17.6 ± 0.8
- C=COCC(=C)C(C)=O → C=C(CCC=O)C(C)=O: 30.5 ± 0.4, -18.7 ± 0.4
- C=COCC(=C)c1ccc(Cl)cc1 → C=C(CCC=O)c1ccc(Cl)cc1: 34.1 ± 0.9, -17.1 ± 0.9
- C=C(CO/C=C/Br)C(=O)OC → C=C(CC(Br)C=O)C(=O)OC: 26.1 ± 0.8, -20.6 ± 0.8
- C=C(S)CO/C=C/O → C=C(S)CC(O)C=O: 30.1 ± 0.6, -22.3 ± 0.6
- C=CCO/C=C\C(C)C → C=CCC(C=O)C(C)C: 30.3 ± 0.4, -17.6 ± 0.4